Calculated reaction energies (gas phase, no zero-point energy; relative to separate molecules; ±0.03 eV)

{
  "reactant": "BOCN=O.FCNP",
  "reactions_ev": [
    {
      "product": "BOC[NH+]([O-])PNCF",
      "reaction_energy": -0.6,
      "type": "addition"
    },
    {
      "product": "BOCN(O)N(P)CF",
      "reaction_energy": -0.18,
      "type": "addition"
    }
  ]
}